Isomers, calculated energies in eV (gas phase, electronic energies; best shapes found; machine-learned potential, ±0.03 eV)

Br[C@@]12CCC[C@@H]1C=NN2  0.00
Br[C@H]1CC[C@@H]2NN=C[C@H]12  0.11
Br[C@H]1C[C@H]2C[C@@H]1C=NN2  0.26
Br[C@@H]1[C@H]2C=NN[C@@H]1CC2  0.30
[N-]=[N+]=C[C@H]1CCC[C@@H]1Br  0.90
N=N/C=C1/CCCC1Br  1.00

C=C(Br)C1(CN)COC(C)=N1  0.00
N#CCC/C(Br)=C(\CN)CO  0.12
C=C=NC(CN)(CO)C(=C)Br  1.63
C=C=N[C@]1(CN)CO[C@@]1(C)Br  1.71

C[C@]12CN[C][C@@]1(O)C2  0.00
C=C(C)C[NH+]=C=C[O-]  0.22
C=C(C)CNC#CO  0.56
C=C(C)C/N=C\[C]O  1.22

[N-]=[N+]=NC1CCCC1  0.00
N=NN=C1CCCC1  0.31
C1=N\N=N/CCCC/1  0.70
C=CCCCN=[N+]=[N-]  0.78

N/C=C/C=C=NC1=NS1  0.00
NC1SN=C1N=C1C=C1  0.37
N[C@H]1SN=C=NC2=C[C@@H]21  0.78

C#C/C(C=C)=C(\C)CCl  0.00
C#CC(=C/C)/C(C)=C\Cl  0.04
C#CC1=C(C)[C@H](Cl)[C@H]1C  0.07